Loss of methanol, calculated (gas phase, electronic energies; products apart; closed-shell steps only; from a machine-learned potential, ±0.6 kcal/mol)

reaction energy in kcal/mol
C=C1N(C)C1(O)OC>>C=C1C(=O)N1C.CO  11.8
CCB1CCN=NC1(C)OC>>CCB1CC=NN=C1C.CO  6.5
COC1NCCOC1(C)C>>CC1(C)C=NCCO1.CO  14.4
CO/C(=N\Cl)S/C=C\O>>CO.Cl/N=c1\occs1  5.4
CO[C@@]1(C(O)O)OOC[C@@H]1C>>CC1COOC1=C(O)O.CO  22.8
CO/C(=C(\C)Cl)C(C)C>>CC(C)=C=C(C)Cl.CO  26.0